Lowest calculated barriers found (electronic energies, gas phase; reactants and products apart; closed-shell steps only)

Reactions of C1=NCNON1.O=C(O)C1=NS1

| product | barrier (eV) | reaction energy (eV) |
|---|---|---|
| O=C(O)[C@@H]1SN1[C@H]1N=CNON1 | 1.18 ± 0.04 | -1.37 ± 0.04 |

Reactions of CSC(P)(CCO)N=O

| product | barrier (eV) | reaction energy (eV) |
|---|---|---|
| CSC1(CCO)P[NH+]1[O-] | 1.26 ± 0.03 | 0.59 ± 0.03 |
| C=S.OCC/C(P)=N\O | 1.73 ± 0.03 | 0.41 ± 0.03 |
| CS/C(P)=C\CO.N=O | 2.11 ± 0.03 | 1.17 ± 0.03 |
| C[N+](=O)C(P)([S-])CCO | 2.35 ± 0.03 | 0.70 ± 0.03 |
| CSC(CCO)[PH]#[N+][O-] | 2.45 ± 0.03 | -0.17 ± 0.09 |
| CS.O=NC(=P)CCO | 2.51 ± 0.03 | 0.84 ± 0.09 |

Reactions of ON1C[C@@H]2C[C@@H]21.ON=C1CCC1

| product | barrier (eV) | reaction energy (eV) |
|---|---|---|
| ONC1(ON2C[C@@H]3C[C@@H]32)CCC1 | 2.14 ± 0.04 | -0.17 ± 0.04 |
| O/N=C\CCCON1C[C@@H]2C[C@@H]21 | 3.62 ± 0.04 | -0.63 ± 0.04 |

Reactions of C=C(C)N(C)C1(Br)CCC1

| product | barrier (eV) | reaction energy (eV) |
|---|---|---|
| Br.C=C(C)N(C)C1=CCC1 | 1.01 ± 0.03 | 1.05 ± 0.03 |

Reactions of PCC1CCC1

| product | barrier (eV) | reaction energy (eV) |
|---|---|---|
| C=C.C=CCP | 2.87 ± 0.09 | 0.97 ± 0.02 |
| C=C1CCC1.P | 3.20 ± 0.02 | 1.14 ± 0.02 |
| CCCC1CP1 | 3.34 ± 0.02 | -0.36 ± 0.02 |
| C=CCCCP | 3.35 ± 0.02 | -0.12 ± 0.02 |
| CC/C=C/CP | 3.45 ± 0.09 | -0.23 ± 0.02 |
| C1CCC1.C=P | 3.97 ± 0.02 | 1.17 ± 0.02 |

Reactions of C#CCPCCl

| product | barrier (eV) | reaction energy (eV) |
|---|---|---|
| C=C=C.P=CCl | 1.95 ± 0.02 | 1.21 ± 0.02 |
| C#CC[PH](=C)Cl | 2.35 ± 0.02 | 0.45 ± 0.02 |
| C#CCP=C.Cl | 2.51 ± 0.02 | 0.81 ± 0.02 |
| C#CCP(C)Cl | 2.64 ± 0.02 | -1.06 ± 0.02 |
| C=C1CP1CCl | 2.65 ± 0.09 | -0.26 ± 0.02 |